Computed reactions, easiest found (gas phase, no zero-point energy; products apart; closed-shell steps only; from a machine-learned potential)

**CCON1CCSC1**

| product | barrier (kJ/mol) | reaction energy (kJ/mol) | kind |
|---|---|---|---|
| C1=NCCS1.CCO | 234 ± 2 | -100 ± 2 | loss of ethanol |
| C1=NCSC1.CCO | 240 ± 2 | -86 ± 2 | loss of ethanol |
| C=C.ON1CCSC1 | 277 ± 2 | +83 ± 2 | loss of ethylene |
| C=CN(CS)OCC | 347 ± 9 | +73 ± 2 |  |